Calculated start, saddle point and product (gas phase, electronic energies; from a machine-learned potential, ±2 kJ/mol)

CCC1=CC(C)N1 → C/C=C/C(=N)CC (ring opening)

Reactant (Å):
C 1.79 2.06 0.55
C 1.08 0.93 1.30
C 0.34 0.03 0.39
C 0.37 -1.27 0.02
C -0.77 -1.03 -0.93
C -2.06 -1.79 -0.72
N -0.81 0.38 -0.39
H 2.51 1.64 -0.16
H 1.08 2.67 -0.00
H 2.33 2.71 1.24
H 0.37 1.36 2.02
H 1.79 0.34 1.87
H 0.90 -2.14 0.36
H -0.48 -1.03 -1.98
H -2.86 -1.39 -1.34
H -2.35 -1.72 0.33
H -1.91 -2.84 -0.97
H -0.66 1.11 -1.08

Transition state (Å), 119 kJ/mol above it:
C 1.86 2.04 0.29
C 1.11 1.11 1.25
C 0.12 0.24 0.54
C 0.08 -1.12 0.36
C -0.80 -1.22 -0.76
C -1.90 -2.22 -0.88
N -0.97 0.71 -0.14
H 2.38 1.47 -0.48
H 1.17 2.73 -0.21
H 2.59 2.64 0.83
H 0.60 1.71 2.01
H 1.82 0.47 1.77
H 0.42 -1.92 1.00
H -0.48 -0.78 -1.69
H -2.78 -1.75 -1.33
H -2.19 -2.63 0.09
H -1.60 -3.04 -1.54
H -0.80 1.61 -0.59

Product (Å), at -75 kJ/mol:
C 1.80 2.34 0.67
C 1.19 0.97 0.91
C 0.25 0.49 -0.18
C -0.38 -0.82 0.08
C -1.29 -1.37 -0.72
C -1.93 -2.70 -0.48
N -0.02 1.12 -1.26
H 2.40 2.36 -0.23
H 1.03 3.11 0.58
H 2.44 2.62 1.51
H 0.64 0.96 1.85
H 1.98 0.22 1.01
H -0.07 -1.34 0.99
H -1.57 -0.82 -1.61
H -3.01 -2.59 -0.39
H -1.55 -3.17 0.42
H -1.75 -3.37 -1.32
H 0.49 2.00 -1.29

Bond lengths, start to saddle to product (Å; atoms in order): C5–N7 1.51, 2.04, 2.85